Loss of hydrogen chloride, calculated barrier (gas phase, electronic energies; closed-shell steps only; from a machine-learned potential, ±3 kJ/mol)

barrier in kJ/mol
CCN1C(=O)CNC1Cl>>CCN1C=NCC1=O.Cl  55
CC(O)/C(Cl)=N/CCl>>CC(=O)/C=N\CCl.Cl  281
C=C(NN)P(Cl)CO>>C=C(NN)/P=C/O.Cl  286
CC/C(C)=C(/O)C(C)(C)Cl>>C=C(C)/C(O)=C(/C)CC.Cl  184
ClCC#CCC1(Br)CC1>>C=C=C=CC1(Br)CC1.Cl  247
C[C@H]1C=CC[C@@]1(C)Cl>>C=C1CC=CC1C.Cl  205
B/C(C)=C(/CC)C(C)Cl>>B/C(C)=C(\C=C)CC.Cl  213
CC=C=NC(C)(Cl)CCF>>CC#C/N=C(\C)CCF.Cl  203
O=C(Cl)/N=C(/CO)CS>>Cl.O=C=N/C(=C/S)CO  145
NOCC(N)C(=O)Cl>>Cl.NOCC(N)=C=O  203
O=C1SSCC1(O)Cl>>Cl.O=c1sscc1O  228
N#COCC(Cl)ON>>Cl.N#CO/C=C/ON  205